Calculated relative energies of isomers, kJ/mol (gas phase, electronic energies; best shapes found)

| isomer | energy |
|---|---|
| N#CCS/C(Br)=N\C#N | 0 |
| N#C/N=C1/CN1C(=S)Br | 140 ± 3 |
| N#C/N=C(/Br)SC1=NC1 | 165 ± 3 |
| S=C(Br)N=C=NC1=NC1 | 190 ± 3 |
| BrC1=NC2=NC23CN3S1 | 313 ± 3 |

| isomer | energy |
|---|---|
| S=C1COC1(Br)Br | 0 |
| BrSC1=C(Br)OC1 | 7 ± 2 |
| Br[C@@]12CO[C@]1(Br)S2 | 34 ± 2 |
| [S-]C1C=[O+]C1(Br)Br | 219 ± 9 |

| isomer | energy |
|---|---|
| N#C[C@@]12OCC[C@]1(Cl)S2 | 0 |
| N#CC1=C(Cl)CCOS1 | 16 ± 3 |
| N#CC(=S)C1(Cl)CCO1 | 69 ± 3 |
| N#CC(S)(Cl)C1=CCO1 | 131 ± 3 |

| isomer | energy |
|---|---|
| C/C=C/C(Cl)=C=CO | 0 |
| O/C=C1/[C@@H]2CC[C@]12Cl | 48 ± 2 |
| CCC1C(Cl)=C1C=O | 57 ± 2 |
| CCC1=C(Cl)C/1=C/O | 115 ± 2 |

| isomer | energy |
|---|---|
| C/N=C(Cl)/C(O)=C(\C)O | 0 |
| C/C(O)=C/C(Cl)=[N+](\C)[O-] | 176 ± 3 |
| CC(O)=C=C(Cl)N(C)O | 264 ± 3 |

| isomer | energy |
|---|---|
| CCC(C)(C(=O)F)C(O)=S | 0 |
| CCO/C(F)=C(\C)C(=O)S | 107 ± 3 |
| CCO/C(F)=C(\C)C(O)=S | 109 ± 3 |